Loss of hydrogen cyanide, calculated barrier and reaction energy (gas phase, electronic energies; products apart; closed-shell steps only)

(barrier, reaction energy; eV)
- C=C(/C(=C/F)N=O)C(O)C=N → C#N.CC(=C/O)/C(=C/F)N=O: 1.90 ± 0.04, +0.32 ± 0.03
- CCC(=N)/C(=N/C=N)SC → C#N.CCC(=N)C(=N)SC: 2.62 ± 0.03, +0.26 ± 0.03
- C=NNCC(C)Cl → C#N.CC(Cl)CN: 2.58 ± 0.02, -0.51 ± 0.02
- CCOC(C#N)(C=N)SC → C#N.CCOC(C#N)SC: 4.03 ± 0.03, +0.34 ± 0.03
- C=NC1(N=O)CCO1 → C#N.O/N=C1\CCO1: 1.62 ± 0.03, -0.51 ± 0.02
- CC[C@H]1CN[C@@]1(C)C=N → C#N.CC[C@H]1CN[C@@H]1C: 4.40 ± 0.09, +0.54 ± 0.03